Isomers, calculated energies in kcal/mol (gas phase, electronic energies; best shapes found; ±0.6 kcal/mol)

CSCNC(=O)CCN < NCCC(=O)CSCN < CSC/N=C(/O)CCN
0, 13, 16